Calculated relative energies of isomers, kcal/mol (gas phase, electronic energies; best shapes found; machine-learned potential)

| isomer | energy |
|---|---|
| C[C@H]1CCNC[C@H]1CF | 0.0 |
| C[C@H]1CCN[C@]1(C)CF | 0.3 ± 0.6 |
| C[C@H]1CCN[C@@]1(C)CF | 0.8 ± 0.6 |
| C=C(CF)C(C)CCN | 16.1 ± 0.6 |

| isomer | energy |
|---|---|
| NC(=O)/C=C/OCCl | 0.0 |
| NC(=O)[C@H]1CO[C@H]1Cl | 2.0 ± 0.6 |
| N=C(O)/C=C/OCCl | 11.2 ± 0.6 |
| NC(C=C=O)OCCl | 17.6 ± 0.6 |
| N/C(O)=C/[C@H]1O[C@H]1Cl | 21.8 ± 0.6 |
| NC(O)=C=COCCl | 38.6 ± 0.6 |

| isomer | energy |
|---|---|
| COC1=CC=C(P)C1 | 0.0 |
| COC#CCC(C)=P | 45.4 ± 0.6 |
| C=C(P)CC#COC | 48.3 ± 0.6 |
| COC1=C2CC2(P)C1 | 71.8 ± 0.6 |
| C=C([PH-])CC=C=[O+]C | 79.7 ± 2.1 |

| isomer | energy |
|---|---|
| CC1=NC[C@H](C)[C@@H](C)[C@@H]1C | 0.0 |
| C=C1NC[C@H](C)[C@@H](C)[C@@H]1C | 5.8 ± 0.7 |
| C[C@H]1[C@@H]2CC[C@@H]2NC[C@@H]1C | 15.4 ± 0.7 |
| C=CNC[C@H](C)[C@@H](C)C=C | 30.3 ± 0.7 |
| [CH-]=C1[NH2+]C[C@H](C)[C@@H](C)[C@@H]1C | 74.9 ± 0.7 |

| isomer | energy |
|---|---|
| CS(=O)CO/C=C/CC(=O)O | 0.0 |
| [CH2-][S+]1COC(CCC(=O)O)O1 | 7.4 ± 0.8 |
| C[S+](O)[CH-]O/C=C/CC(=O)O | 29.0 ± 0.8 |
| C[S+]1[CH-]OC(CCC(=O)O)O1 | 40.2 ± 0.8 |

| isomer | energy |
|---|---|
| C=C(CC)CC=O | 0.0 |
| CCC1=CCOC1 | 1.5 ± 0.3 |
| C=CC(C=O)CC | 1.7 ± 0.3 |